[1,6] hydrogen shift: 6 computed examples (gas phase, no zero-point energy; closed-shell steps only; machine-learned potential)

reaction energy, barrier in eV
CC#COC(C)=C(C)C>>C=C(C)/C(C)=[O+]\[C-]=C\C  1.39 ± 0.09  2.09 ± 0.02
N#CC/C=C/CC(=O)OO>>[NH+]#CC/C=C/C=C(\[O-])OO  2.64 ± 0.03  2.69 ± 0.03
O=C(C/C=C/C[N+](=O)[O-])OO>>O=[N+](O)C/C=C/C=C(\[O-])OO  1.76 ± 0.09  2.52 ± 0.04
C#CO/C(C=C)=C\C>>C=[C-][O+]=C(C=C)C=C  1.19 ± 0.09  1.89 ± 0.02
C=NC(=O)C#CC(O)NS>>C/N=C(/[O-])C#C/C(O)=[NH+]/S  1.58 ± 0.03  2.20 ± 0.03
C/C=N/CC/C=C/S>>C/C=[NH+]/CC/C=C/[S-]  1.36 ± 0.02  1.46 ± 0.03